[1,3] hydrogen shift: 25 computed examples (gas phase, electronic energies; closed-shell steps only; machine-learned potential)

barrier in kJ/mol
C=CC(C)O/N=C(\Cl)C(O)=S>>C=CC(C)O/N=C(\Cl)C(=O)S  120 ± 3
NC(S)c1ccccc1>>[NH3+]C([S-])c1ccccc1  131 ± 3
C[N+](C)=CC(=N)[O-]>>C[N+](C)=C=C(N)[O-]  142 ± 2
C=C(C=O)C(C)C(N)=S>>C=C(C=O)C(C)C(=N)S  191 ± 3
NC(F)=C=C1COC1>>N=C(F)C=C1COC1  192 ± 2
CC(=O)NC(F)c1ccccc1>>C/C(O)=N\C(F)c1ccccc1  192 ± 4
C=C(N)NC(N)N=O>>C=C([NH3+])[N-]C(N)N=O  206 ± 2
O=C(F)C(C=S)CF>>O=C(F)/C(=C/S)CF  230 ± 2
CC[C@@]1(F)OC(=O)[C@@H]1C=N>>CCC1(F)OC(=O)/C1=C\N  240 ± 3
C=C(F)C(=S)CSC>>C=C(F)/C(S)=C/SC  243 ± 2
C=C(N)N(C)C(C)=S>>C=C([NH-])[NH+](C)C(C)=S  248 ± 2
C/C([O-])=C/C(=O)Cc1ccccc1>>CC(=O)C/C([O-])=C/c1ccccc1  256 ± 2
C=C(C)NC1(NCCC)CO1>>CCCNC1(N=C(C)C)CO1  262 ± 3
C=C(N)[C@@H]1CC[C@H](C)C1>>CC(=N)[C@@H]1CC[C@H](C)C1  265 ± 3
C=C=C=C([SiH2]C)/C(P)=C/C>>C=C=C=C([SiH2]C)C(=P)CC  268 ± 9
O=[N+]([O-])C(c1ccccc1)C(F)F>>[O-]/[N+](O)=C(\c1ccccc1)C(F)F  271 ± 4
C/C=C(/Cl)C(C)/C=C/NC>>C/C=C(/Cl)C(C)C/C=N/C  273 ± 3
CS(=O)(=O)C(C(N)=O)c1ccccc1>>C=S(=O)(O)C(C(N)=O)c1ccccc1  275 ± 4
O=C/C=C1\NCCC1O>>O=CCC1=NCCC1O  278 ± 3
N#C/C=C/CN>>N#C/C=[C-]/C[NH3+]  281 ± 2
CN(C)C(c1ccccc1)[N+](=O)[O-]>>CN(C)/C(c1ccccc1)=[N+](\[O-])O  287 ± 4
N#C/C=C\C=O>>N#CC=C=CO  295 ± 2
C=N[C@@H]1[C@@H](C=O)CC1(C)C>>C=NC1/C(=C\O)CC1(C)C  301 ± 3
FCC1=N[C@@H]2C[C@H]12>>F/C=C1/N[C@@H]2C[C@H]12  307 ± 2
CC1=COCNN1CF>>CC1=COC[NH2+]N1[CH-]F  342 ± 3